Isomers by computed energy, kJ/mol (gas phase, electronic energies; best shapes found; ±3 kJ/mol)

isomer,energy
CCN1C(=O)CNC1Cl,0
CCN(C=N)C(=O)CCl,51
CC/N=C(\Cl)NCC=O,97
CCN1[C@H](Cl)N2C[C@]12O,275

---

isomer,energy
C[C@H]1CC(=O)[C@@H](C=O)[C@@H]1N,0
C[C@H]1C[C@@H](O)C(=C=O)[C@@H]1N,68
C[C@H]1C[C@H]2O[C@@]2(C=O)[C@@H]1N,98
C[C@H]1C=CO/C(=C/O)[C@@H]1N,103
C/C(=C\N)CC1O/C1=C/O,256

---

isomer,energy
CCC1(F)CCCC(C)(C)C1,0
CC[C@]1(F)C[C@@H](C)C(C)(C)C1,15
C=CCC(F)(CC)CC(C)C,103

---

isomer,energy
COC(O)/C(C)=N/O,0
CC(C=O)(CO)NO,10
COC(O)/C(C)=N\O,11
C[C@]1(NO)CO[C@H]1O,48

---

isomer,energy
CNC(=N)C=C(C)C,0
C/N=C(/N)C=C(C)C,6
CC(C)C1C(=N)N1C,123

---

isomer,energy
CN[C@]1(C)C[C@@H](C)S[C@H]1C,0
CN[C@]1(C)CCCS[C@H]1C,3
CCSCCC/C(C)=N/C,58
C=C(CCCSCC)NC,74
C=CC(C)(CCCS)NC,102